Computed reactions, easiest found (gas phase, no zero-point energy; closed-shell steps only; from a machine-learned potential)

**FC(F)(F)O[C@@H]1[C@H]2CCC[C@H]21**

| product | barrier (kJ/mol) | reaction energy (kJ/mol) |
|---|---|---|
| FC(F)(F)OC=C1CCCC1 | 292 ± 9 | -29 ± 3 |